Loss of water, calculated (gas phase, no zero-point energy; closed-shell steps only; machine-learned potential, ±0.6 kcal/mol)

(barrier; kcal/mol)
- CC1=C([SiH3])[C@@]1(C)[C@@H](N)O → CC1=C([SiH3])C1(C)C=N.O: 48.8
- C[C@@H](O)[C@H](S)ON → C=CC(S)ON.O: 74.7
- CC(C)(O)C(F)C(O)(O)CCl → CC(C)=C(F)C(O)(O)CCl.O: 76.8
- CSSCC(=O)O → CSSC=C=O.O: 74.4
- COCC(C)NO → COCC(C)=N.O: 61.9
- C=CCC(O)/C(C)=N/C → C=C/C=C/C(C)=N/C.O: 65.6
- N#CCSSCCO → C=CSSCC#N.O: 68.6
- COCNC(N)CO → C=C(N)NCOC.O: 82.3
- CC(O)(Br)C1=CC1 → C=C(Br)C1=CC1.O: 78.5
- OCCSSCB(O)O → C=CSSCB(O)O.O: 64.8
- CC1=C(Br)N(SC(O)O)C1 → CC1=C(Br)N(SC=O)C1.O: 43.8
- C=CCSSCCO → C=CCSSC=C.O: 68.3